Easiest reactions found, calculated (gas phase, no zero-point energy; relative to the pair in contact; products in contact; ±4 kJ/mol)

reactant: C=[OH+].FC(F)(F)c1ccc(CCl)cc1
product: C=O.F.F[C+](F)c1ccc(CCl)cc1
barrier: 19 kJ/mol
reaction energy: -9 kJ/mol

reactant: C=[OH+].FC(F)(F)c1ccc(CCl)cc1
product: F[C+](F)c1ccc(CCl)cc1.OCF
barrier: 35 kJ/mol
reaction energy: -21 kJ/mol